Calculated reactions, lowest barriers found (electronic energies, gas phase; relative to separate molecules; products apart, ions in contact)

reactant: C=CCC(=O)Cl.NO
product: C=CCC(=O)ON.Cl
barrier: 18.1 ± 0.6 kcal/mol
reaction energy: -11.0 ± 0.6 kcal/mol

reactant: C=CCC(=O)Cl.NO
product: C=CCC(O)(Cl)NO
barrier: 33.3 ± 0.6 kcal/mol
reaction energy: -9.9 ± 0.6 kcal/mol

reactant: C=CCC(=O)Cl.NO
product: C=CCC(O)(Cl)ON
barrier: 39.4 ± 0.6 kcal/mol
reaction energy: -10.3 ± 0.6 kcal/mol

reactant: N#CC/C=C(\[O-])O
product: C=CC(=O)O.[C-]#N
barrier: 22.2 ± 0.5 kcal/mol
reaction energy: 13.6 ± 0.5 kcal/mol

reactant: N#CC/C=C(\[O-])O
product: [NH-]c1ccc(O)o1
barrier: 101.2 ± 0.5 kcal/mol
reaction energy: 36.5 ± 0.6 kcal/mol

reactant: N#CC/C=C(\[O-])O
product: N=C1C/C1=C(\[O-])O
barrier: 115.6 ± 0.5 kcal/mol
reaction energy: 36.2 ± 0.5 kcal/mol

reactant: CC(=O)O.O.O=C(Cl)CCCl
product: CC(=O)O.Cl.O=C(O)CCCl
barrier: 2.9 ± 0.8 kcal/mol
reaction energy: -9.6 ± 0.8 kcal/mol

reactant: C1=CCC=C1.O=C(Cl)Cc1ccncc1
product: Cl[C@]1(Cc2ccncc2)O[C@H]2C=C[C@@H]1C2
barrier: 21.9 ± 1.1 kcal/mol
reaction energy: -4.8 ± 1.1 kcal/mol

reactant: C1=CCC=C1.O=C(Cl)Cc1ccncc1
product: O=C(Cl)Cc1ccnc(C2C=CCC2)c1
barrier: 45.7 ± 1.1 kcal/mol
reaction energy: -22.9 ± 1.1 kcal/mol

reactant: O=C(Cl)Cc1ccccc1.c1cc[nH]c1
product: OC(Cl)(Cc1ccccc1)n1cccc1
barrier: 49.0 ± 1.1 kcal/mol
reaction energy: -6.1 ± 1.1 kcal/mol

reactant: OC1(Cl)CCOC1
product: Cl.O=C1CCOC1
barrier: 32.5 ± 0.5 kcal/mol
reaction energy: 7.2 ± 0.5 kcal/mol

reactant: OC1(Cl)CCOC1
product: Cl.OC1=COCC1
barrier: 43.8 ± 0.5 kcal/mol
reaction energy: 20.6 ± 0.5 kcal/mol

reactant: OC1(Cl)CCOC1
product: Cl.OC1=CCOC1
barrier: 44.6 ± 0.5 kcal/mol
reaction energy: 19.1 ± 0.5 kcal/mol

reactant: OC1(Cl)CCOC1
product: ClC1=CCOC1.O
barrier: 78.8 ± 0.5 kcal/mol
reaction energy: 17.1 ± 0.5 kcal/mol

reactant: OC1(Cl)CCOC1
product: ClC1=COCC1.O
barrier: 79.5 ± 0.5 kcal/mol
reaction energy: 15.3 ± 0.5 kcal/mol

reactant: OC1(Cl)CCOC1
product: COCCC(=O)Cl
barrier: 83.8 ± 0.5 kcal/mol
reaction energy: 0.5 ± 0.5 kcal/mol

reactant: OC1(Cl)CCOC1
product: CCOCC(=O)Cl
barrier: 84.0 ± 0.5 kcal/mol
reaction energy: 1.2 ± 0.5 kcal/mol